Loss of hydrogen, calculated (gas phase, electronic energies; products apart; closed-shell steps only)

(reaction energy, barrier; kcal/mol)
CC(O)(ON)[SiH2]O | C[C@@]1(O)ON[Si@@H]1O.[H][H] | 17 ± 1 | 65 ± 1
NC(N)C1COC1 | N=C(N)C1COC1.[H][H] | 19 ± 1 | 87 ± 1
C/C(F)=C(/O)P | C=C(F)C(O)=P.[H][H] | 34 ± 1 | 62 ± 1
C=C1COC(C)N1N | C=C1COC(C)=[N+]1[NH-].[H][H] | 50 ± 1 | 66 ± 1
NC1=C(N)OCNC1 | N=C1CNCOC1=N.[H][H] | 28 ± 1 | 74 ± 1
CNCPC(Cl)C(C)C | C/N=C/PC(Cl)C(C)C.[H][H] | 30 ± 1 | 82 ± 2